Partners for C=C=CCCl: lowest computed barriers found (gas phase, electronic energies; reactants and products apart; ±0.6 kcal/mol)

- phosphaethene → C=C(/C=C/Cl)PC (barrier 11.9 kcal/mol, reaction energy -43.5 kcal/mol)
- formonitrile oxide → C=C1C=NOC1CCl (barrier 13.0 kcal/mol, reaction energy -60.8 kcal/mol)
- hydroxyborane → OBC/C=C\CCl (barrier 15.0 kcal/mol, reaction energy -47.0 kcal/mol)
- furan → C=C1[C@@H]2C=C[C@@H](O2)[C@@H]1CCl (barrier 20.7 kcal/mol, reaction energy -24.8 kcal/mol)
- 1-methoxybutadiene → COC1C=CCC/C1=C\CCl (barrier 23.1 kcal/mol, reaction energy -51.9 kcal/mol)
- boron trifluoride → C=C(F)C(CCl)B(F)F (barrier 32.1 kcal/mol, reaction energy 6.3 kcal/mol)
- formic acid → C=C(CCCl)OC=O (barrier 33.2 kcal/mol, reaction energy -26.6 kcal/mol)
- N,N-dimethylvinylamine → C#C[C@@H](CCl)[C@@H](C)N(C)C (barrier 33.9 kcal/mol, reaction energy -19.2 kcal/mol)
- hydrogen chloride → C#CCCCl.Cl (barrier 35.0 kcal/mol, reaction energy 0.0 kcal/mol)
- methanol → C=C=CCOC.Cl (barrier 42.7 kcal/mol, reaction energy 1.8 kcal/mol)